Calculated relative energies of isomers, kJ/mol (gas phase, no zero-point energy; best shapes found; from a machine-learned potential, ±2 kJ/mol)

isomer,energy
C=C(C)/C=C/P(N)O,0
CC(C)=CC1NP1O,57
CC(C)=CC1OP1N,63